Computed reactions and their energies (gas phase, no zero-point energy; closed-shell steps only; ±2 kJ/mol)

Start: CC1=CO[SiH2]CC1
→ C/C(C=O)=C/C[SiH3]: ΔE = 157 kJ/mol
→ C/C(=C/O)CC=[SiH2]: ΔE = 285 kJ/mol
→ C=C(C)CC[SiH]=O: ΔE = 79 kJ/mol
→ C/C=C1\CC[SiH2]O1: ΔE = 12 kJ/mol
→ C=C=CO[SiH2]CC: ΔE = 154 kJ/mol